Loss of methane: 6 computed examples (gas phase, no zero-point energy; products apart; closed-shell steps only; machine-learned potential, ±0.7 kcal/mol)

(reaction energy, barrier; kcal/mol)
CC(C)(C)/C(N)=C\O | C.CC(C)=C(N)C=O | -0.2 | 61.2
CC/C(N)=C(\N)C(C)(C)N | C.C=C(N)C(=N)C(C)(C)N | 10.9 | 75.1
CC(O)(NS)C1CCC1 | C.O=C(NS)C1CCC1 | 0.9 | 79.7
CC(=O)CC(C)OC(=O)COC(C)=O | C.CC(=O)OCC(=O)OC(C)C=C=O | 27.3 | 90.8
CC(S)(CN)C(C)(C)NN | C.C/C(=N/N)C(C)(S)CN | 5.3 | 101.9
C=C[C@H](Cl)C[C@](C)(N)SC | C.C=CC(Cl)CC(=N)SC | 12.3 | 105.8